Isomers, calculated energies in eV (gas phase, no zero-point energy; best shapes found)

CN=C=C=CCCC=O < C=COC(=C=NC)C=C < C=C[C-]1[O+]=CC/C1=N/C < C=CO/C([C]N=C)=C/C
0.00, 0.33 ± 0.03, 0.57 ± 0.09, 0.88 ± 0.03

---

CC/C(C)=C/C[SiH3] < C=CC(CC)C[SiH3] < C[C@@H]1[C@H](C)[C@H]1C[SiH3] < CC[C@@H](C)[C@@H]1C[SiH2]1
0.00, 0.19 ± 0.02, 0.36 ± 0.02, 0.51 ± 0.02

---

C=C/C(C=O)=C/C < C=CC(C=C)=CO < CC1CC=C1C=O
0.00, 0.25 ± 0.01, 0.31 ± 0.01

---

CC(=O)CCC(C=O)C(C)(C)C < CC(=O)CCO/C=C/C(C)(C)C < C=C(O)CCO/C=C/C(C)(C)C
0.00, 0.67 ± 0.02, 1.18 ± 0.02

---

CC(=O)C(C)(C)C=N < CC(C)(C=N)CC=O < CC(C)=CCOC=N < CC(C)(C=N)C1CO1 < CC1(C)C=[NH+][CH-]C1O
0.00, 0.27 ± 0.02, 0.53 ± 0.02, 1.21 ± 0.02, 1.59 ± 0.02

---

CN/C(=C\N)C(=O)NN < CN/C(C=N)=C(/O)NN < CNC(C=[NH2+])/C([O-])=N/N
0.00, 1.03 ± 0.03, 1.41 ± 0.03